Lowest calculated barriers found (gas phase, electronic energies; relative to separate molecules; products in contact; ±0.8 kcal/mol)

Reactions of CC1CSC=N1.N=C(F)C#CS

| product | barrier (kcal/mol) | reaction energy (kcal/mol) | kind |
|---|---|---|---|
| CC1CSC=[NH+]1.N=C(F)C#C[S-] | -4.0 | -7.3 | hydrogen transfer between molecules |
| CC1=NC(/C(=C/S)C(=N)F)SC1 | 32.4 | -46.3 | addition |
| NC(F)=C=C(S)CC1CSC=N1 | 62.5 | -17.6 | addition |